Substitution at carbon, calculated barrier (electronic energies, gas phase; relative to the pair in contact; closed-shell steps only; from a machine-learned potential, ±3 kJ/mol)

(barrier; kJ/mol)
- C=[O+]C.N#C/C=C\c1ccc(Cl)cc1 → C=O.C[N+]#C/C=C\c1ccc(Cl)cc1: 38
- C=[N+]([O-])[O-].O=CCCCl → O=CCCC[N+](=O)[O-].[Cl-]: 76
- N#C/C=C/CC#N.[Cl-] → N#C/C=C/CCl.[C-]#N: 209
- C=[O+]C.CC(=O)O/C=C/C#N → C/[O+]=C(/C)O/C=C/C#N.C=O: 232
- Cc1ccc(/C=C\C#N)cc1.[N-]=[N+]=[N-] → Cc1ccc(N=[N+]=[N-])cc1.[CH-]=CC#N: 297
- N#C/C=C/B(O)O.O=N[O-] → O=NO/C=C\B(O)O.[C-]#N: 325